Isomers, calculated energies in eV (gas phase, electronic energies; best shapes found; from a machine-learned potential, ±0.02 eV)

ClC/C=C\[C@H]1O[C@@H]2CON1O2 < C=CO/C=C/C(CCl)ON=O < C=COC(/C=C\CCl)[N+](=O)[O-] < O=CCO/[N+]([O-])=C/C=C\CCl
0.00, 0.13, 0.16, 0.20

CC1=C(C=O)C(=O)SC1 < C=C1CSC(O)=C1C=O < C=C1CSC(=O)C1C=O < C=C(CS)C(=C=O)C=O
0.00, 0.46, 0.52, 1.36

CC(C)=C(C#N)CF < CC1=C(CF)C(=N)C1 < C=C(C)C(=C=N)CF < CC1=C(CF)[C]NC1 < C=C(C)C1(CF)C=N1 < CC1=C[NH2+][C-]=C1CF
0.00, 0.99, 1.08, 1.54, 1.92, 2.59

CC1(C)NC=C1C=O < CC1(C)NCC1=C=O < CC(C)=[NH+]CC#C[O-]
0.00, 0.34, 1.51

CC(=O)OC(=O)C(N)=C(O)O < CC(O)OC(=O)C(=N)C(=O)O < CC1OC(=O)C(=N)C(O)(O)O1 < C=COC(O)(O)C(=N)C(=O)O
0.00, 0.34, 0.47, 1.08

CC1(C)CC=NCO1 < C[C@@]12C[C@@H](C1)NCO2 < C=N[C@@H]1C[C@](C)(O)C1 < C=CNCOC(=C)C < CC1=CC(NCO)C1 ≈ C=C1CC(NCO)C1
0.00, 0.77, 0.83, 0.93, 1.17, 1.17

C/C(N)=C(/C)NC=S < C/C(N)=C(/C)C(=N)S < C=C(N)C(C)(N)C=S < C=C(N)[C@]1(C)N[C@H]1S
0.00, 0.10, 0.54, 0.96

CC1(Br)CNCOC1 < CC1(CBr)CNCO1 < C=NCC(C)(O)CBr < C=C(CBr)CNCO < C/C(=C/Br)CNCO
0.00, 0.09, 0.34, 0.67, 0.69

CCC1(F)CCCP1C < CCC1(F)CCCCP1 < CC[C@]1(F)C[C@H](C)CP1 < CC[C@]1(F)C[C@H](C)P1C < C=CCC(F)(CC)PC < CP[C@]1(F)C[C@H](C)[C@H]1C < C=CCC(CC)=[PH](C)F
0.00, 0.13, 0.16, 0.65, 1.02, 1.03, 1.06

C/C(C#N)=C/N < CC(C#N)C=N < CC(=C=N)C=N
0.00, 0.29, 1.17